Calculated reactions, lowest barriers found (gas phase, electronic energies; products apart; closed-shell steps only)

Reactant: O=C[C@@H]1C(=O)[C@@]1(F)C(=O)Cl
Product: O=C(Cl)C1(F)C=COC1=O
Reaction energy: -1.83 ± 0.03 eV
Barrier: 0.63 ± 0.03 eV

Reactant: O=C[C@@H]1C(=O)[C@@]1(F)C(=O)Cl
Product: O=C/C=C(\F)C(=O)Cl.[C-]#[O+]
Reaction energy: -1.23 ± 0.03 eV
Barrier: 0.88 ± 0.03 eV

Reactant: O=C[C@@H]1C(=O)[C@@]1(F)C(=O)Cl
Product: O=C(Cl)C1(F)C(=O)/C1=C\O
Reaction energy: +0.29 ± 0.03 eV
Barrier: 2.52 ± 0.03 eV

Reactant: CCCCC(C)(C)CO
Product: C=O.CCCCC(C)C
Reaction energy: +0.85 ± 0.02 eV
Barrier: 4.00 ± 0.02 eV

Reactant: CCCCC(C)(C)CO
Product: C.C=C(CO)CCCC
Reaction energy: +0.90 ± 0.02 eV
Barrier: 4.03 ± 0.09 eV

Reactant: CCCCC(C)(C)CO
Product: CCCCCC(C)(C)O
Reaction energy: -0.19 ± 0.02 eV
Barrier: 4.27 ± 0.02 eV

Reactant: CCCCC(C)(C)CO
Product: CC1(C)CCCCC1.O
Reaction energy: -0.43 ± 0.02 eV
Barrier: 4.96 ± 0.02 eV

Reactant: N=C1CN(N)C1=O
Product: C=NN.N=C=C=O
Reaction energy: +2.51 ± 0.02 eV
Barrier: 2.90 ± 0.02 eV

Reactant: N=C1CN(N)C1=O
Product: N.N=C1C=NC1=O
Reaction energy: +0.22 ± 0.02 eV
Barrier: 2.95 ± 0.02 eV

Reactant: N=C1CN(N)C1=O
Product: CN(N)C(=O)C#N
Reaction energy: -0.60 ± 0.02 eV
Barrier: 3.59 ± 0.02 eV